Calculated barriers (electronic energies, gas phase; relative to the pair in contact; ±4 kJ/mol)

C=CC1=CC(=O)OC1=O.C=[N+]([O-])[O-]

| product | barrier (kJ/mol) |
|---|---|
| C=CC1(C[N+](=O)[O-])C=C([O-])OC1=O | 15 |